[1,3] hydrogen shift, calculated barrier and reaction energy (gas phase, no zero-point energy; closed-shell steps only)

barrier, reaction energy in kcal/mol
CC(C=O)C(=O)[O-] → C/C(=C/[O-])C(=O)O: 43 ± 1, -6 ± 1
CC(=O)OCCC(=O)[O-] → CC(=O)OC/C=C(\[O-])O: 52 ± 1, 17 ± 1
CCC(=N)P(C)CC → C/C=C(/N)P(C)CC: 66 ± 1, 3 ± 1
N/C(=N/O)C(S)=C=O → N/C(=N/O)C(=S)C=O: 66 ± 2, 8 ± 1
CCCC(=O)OCCl → CC/C=C(/O)OCCl: 76 ± 1, 26 ± 1
CN[C@@]1(C)C[C@@H]1C → C[NH2+][C@@]1(C)[CH-][C@@H]1C: 71 ± 1, 68 ± 1